Computed reactions, easiest found (gas phase, electronic energies; products apart; closed-shell steps only; from a machine-learned potential, ±3 kJ/mol)

Reactant: C=CC(C)SC(C)(C)SN
Product: CC1CCNSC(C)(C)S1
Reaction energy: -46 kJ/mol
Barrier: 305 kJ/mol

Reactant: C=CC(C)SC(C)(C)SN
Product: C[C@H]1C[C@](C)(SN)S[C@@H]1C
Reaction energy: -91 kJ/mol
Barrier: 383 kJ/mol

Reactant: C=CC(C)SC(C)(C)SN
Product: C[C@H]1CCC[C@@](C)(SN)S1
Reaction energy: -85 kJ/mol
Barrier: 428 kJ/mol

---

Reactant: CON(/C=C(\C)Br)C(C)=O
Product: C=O.CC(=O)/N=C/C(C)Br
Reaction energy: -89 kJ/mol
Barrier: 134 kJ/mol

Reactant: CON(/C=C(\C)Br)C(C)=O
Product: C/C(Br)=C\N=C(/C)O.C=O
Reaction energy: -72 kJ/mol
Barrier: 191 kJ/mol